Computed reactions, easiest found (gas phase, electronic energies; products apart)

Reactions of SC1=CSCN1
* C=[NH+]/C(S)=C\[S-], barrier 27.3 ± 0.4 kcal/mol   ΔE +18.2 ± 0.4 kcal/mol  (ring opening)
* [S-]C1=CSC[NH2+]1, barrier 34.6 ± 0.4 kcal/mol   ΔE +17.5 ± 0.4 kcal/mol  ([1,3] hydrogen shift)
* S=C1CSCN1, barrier 44.9 ± 0.4 kcal/mol   ΔE -16.2 ± 0.4 kcal/mol  ([1,3] hydrogen shift)
* SC1=C[SH+]C[N-]1, barrier 56.9 ± 0.4 kcal/mol   ΔE +38.1 ± 0.4 kcal/mol  (hydrogen shift)
* S=CC1(S)CN1, barrier 57.2 ± 0.5 kcal/mol   ΔE +23.4 ± 0.4 kcal/mol  ([1,3] shift of a group)
* C=NC(S)C=S, barrier 73.5 ± 2.0 kcal/mol   ΔE +18.9 ± 0.4 kcal/mol
* C1=CSCN=1.S, barrier 90.3 ± 2.1 kcal/mol   ΔE +72.8 ± 2.0 kcal/mol  (loss of hydrogen sulfide)

* * *

Reactions of Cc1coc(Cl)n1
* C/C(=C/[O-])[N+]#CCl, barrier 52.5 ± 0.5 kcal/mol   ΔE +50.0 ± 0.5 kcal/mol  (ring opening)
* O=C(Cl)N=C1CC1, barrier 86.0 ± 0.5 kcal/mol   ΔE +30.2 ± 0.5 kcal/mol
* C=C=COC(=N)Cl, barrier 108.1 ± 0.5 kcal/mol   ΔE +43.2 ± 0.5 kcal/mol
* C=C(C=O)/N=C/Cl, barrier 122.3 ± 0.5 kcal/mol   ΔE +21.7 ± 0.5 kcal/mol